Easiest reactions found, calculated (gas phase, no zero-point energy; reactants and products apart; from a machine-learned potential, ±0.8 kcal/mol)

Start: C#CC(F)=C=C.CNC(C)(O)Cl
- C#C/C(F)=C/CCl.CNC(C)=O: ΔE -38.9 kcal/mol, barrier 27.0 kcal/mol